[R]C(C=C)S(C)=O: computed barriers against R (gas phase, electronic energies; closed-shell steps only; lowest routes found; ±0.7 kcal/mol)

R = fluoromethyl: C=CC(CF)S(C)=O → CS(=O)C1(CF)CC1

R,barrier / kcal/mol,reaction energy / kcal/mol
4-aminophenyl,69.3,1.8
silyl,69.6,2.5
2-furyl,70.3,2.0
fluoromethyl,72.0,2.8
trifluoromethyl,72.8,2.1
cyclopropyl,73.9,3.2
acetamido,75.8,4.8
methyl,77.0,4.0